Computed barriers for different R in [R]C1C=C([SiH3])C1 (ring opening) (gas phase, no zero-point energy; lowest routes found; machine-learned potential)

R = mercapto: [SiH3]C1=CC(S)C1 → C=C([SiH3])/C=C/S

| R | barrier (kJ/mol) | reaction energy (kJ/mol) |
|---|---|---|
| mercapto | 126 ± 2 | -40 ± 2 |
| acetyl | 133 ± 2 | -49 ± 2 |
| cyano | 136 ± 2 | -45 ± 2 |
| H | 149 ± 2 | -39 ± 2 |
| benzyl | 149 ± 4 | -39 ± 4 |